Computed reactions, easiest found (gas phase, electronic energies; products apart; from a machine-learned potential)

Reactions of N=C(O)CCCl
  NC(=O)CCCl   reaction energy -11.9 ± 0.4 kcal/mol   barrier 34.5 ± 0.4 kcal/mol  ([1,3] hydrogen shift)
  C=CC(=N)O.Cl   reaction energy 17.2 ± 0.4 kcal/mol   barrier 63.5 ± 0.4 kcal/mol  (loss of hydrogen chloride)
  N#CCCCl.O   reaction energy 9.8 ± 0.4 kcal/mol   barrier 64.9 ± 0.4 kcal/mol  (loss of water)
  N/C(O)=C/CCl   reaction energy 9.2 ± 0.4 kcal/mol   barrier 70.9 ± 0.4 kcal/mol  ([1,3] hydrogen shift)
  Cl.N=C1CCO1   reaction energy 28.7 ± 0.4 kcal/mol   barrier 75.6 ± 0.4 kcal/mol  (loss of hydrogen chloride)
  Cl.O=C1CCN1   reaction energy 14.0 ± 0.4 kcal/mol   barrier 79.9 ± 0.4 kcal/mol  (loss of hydrogen chloride)
  N=C=CCCl.O   reaction energy 35.6 ± 0.4 kcal/mol   barrier 85.7 ± 0.5 kcal/mol  (loss of water)
Reactions of COC1(C)CC=C1C(C)C
  C=C/C(=C(\C)OC)C(C)C   reaction energy -4.1 ± 0.4 kcal/mol   barrier 32.2 ± 0.4 kcal/mol  (ring opening)
  C=O.CC1=C(C(C)C)CC1   reaction energy 12.3 ± 0.4 kcal/mol   barrier 47.8 ± 0.4 kcal/mol  (loss of formaldehyde)
  CC1=CC=C1C(C)C.CO   reaction energy 51.8 ± 0.4 kcal/mol   barrier 81.2 ± 0.4 kcal/mol  (loss of methanol)
  C=CC.COC1(C)C=CC1   reaction energy 28.9 ± 0.4 kcal/mol   barrier 87.2 ± 2.0 kcal/mol  (loss of propene)
  C.COC1=CC=C1C(C)C   reaction energy 51.9 ± 0.4 kcal/mol   barrier 99.8 ± 2.1 kcal/mol  (loss of methane)
Reactions of C/N=C/C(C)(C)SC
  C=S.CNC=C(C)C   reaction energy 33.2 ± 0.6 kcal/mol   barrier 39.9 ± 0.6 kcal/mol
  C=C(C)/C=N/C.CS   reaction energy 21.4 ± 0.6 kcal/mol   barrier 60.7 ± 2.1 kcal/mol  (loss of methanethiol)
  CSC(C)C.[C-]#[N+]C   reaction energy 24.1 ± 0.6 kcal/mol   barrier 84.1 ± 0.6 kcal/mol
  CN=C=C(C)C.CS   reaction energy 32.5 ± 0.6 kcal/mol   barrier 87.3 ± 0.6 kcal/mol  (loss of methanethiol)
Reactions of C=C(O)C(F)C(=C)F
  C/C(F)=C/F.C=C=O   reaction energy 16.3 ± 0.6 kcal/mol   barrier 46.3 ± 0.6 kcal/mol  (loss of ketene)
  C/C(F)=C\F.C=C=O   reaction energy 16.4 ± 0.6 kcal/mol   barrier 46.9 ± 0.6 kcal/mol  (loss of ketene)
  C=C(F)C(F)C(C)=O   reaction energy -10.9 ± 0.6 kcal/mol   barrier 60.6 ± 0.6 kcal/mol  ([1,3] hydrogen shift)
  C#CC(F)C(=C)O.F   reaction energy 28.6 ± 0.6 kcal/mol   barrier 73.1 ± 0.6 kcal/mol  (loss of hydrogen fluoride)
  C#CF.C/C(O)=C/F   reaction energy 53.7 ± 0.6 kcal/mol   barrier 81.6 ± 0.6 kcal/mol